Calculated reaction energies (gas phase, no zero-point energy; reactants and products apart)

product, reaction energy (kcal/mol)

From NC(O)CNO.O=CCN1NS1
N[C@@H](O)CN(O)[C@H](O)CN1NS1	-17.1 ± 0.8
CN1NS1.NC(O)CNOC=O	-11.3 ± 0.8

---

From C=CC1=CN=COC1(Cl)SN
C=CC1=C(SN)OC(Cl)N=C1	1.2 ± 0.8
C=CC(/C=N\C=O)=C(/Cl)SN	9.2 ± 0.8
C=CC1=C(Cl)OC=NC1[NH2+][S-]	18.6 ± 0.8
C=CC1=C(Cl)OC(SN)N=C1	3.9 ± 0.8
NS[C@@]1(Cl)OC=N[C@H]2CC=C21	18.2 ± 0.8
C=CC1=C(Cl)OC=NC1.N=S	42.1 ± 2.1
C=CC1=C[N-]COC1(Cl)[S+]=N	48.2 ± 2.2